Retro-[2+2] cycloaddition, calculated reaction energy and barrier (gas phase, electronic energies; products apart; closed-shell steps only)

reaction energy, barrier in kJ/mol
- O=C[C@H]1C(=O)N[C@@H]1C(F)F → N=C=O.O=C/C=C/C(F)F: 37 ± 3, 210 ± 3
- O=C1N[C@H](OC(F)(F)F)[C@@H]1Br → N=COC(F)(F)F.O=C=CBr: 148 ± 3, 242 ± 3
- CC(=O)C[C@H]1C(=O)N[C@H]1CCO → CC(=O)CC=C=O.N=CCCO: 149 ± 4, 316 ± 4
- CC(=O)O[C@H]1NC(=O)[C@@H]1O → CC(=O)O/C=C/O.N=C=O: 60 ± 3, 197 ± 3
- CS(=O)(=O)C1CC(=O)N1 → C=CS(C)(=O)=O.N=C=O: 47 ± 3, 243 ± 3
- O=C1CC(CO)N1 → C=CCO.N=C=O: 54 ± 2, 201 ± 2
- NC[C@H]1C(=O)N[C@@H]1c1cccs1 → N=C=O.NC/C=C/c1cccs1: 43 ± 4, 184 ± 4
- COC[C@H]1NC(=O)[C@H]1C(N)=O → COCC=N.NC(=O)C=C=O: 159 ± 3, 249 ± 3
- C[C@H]1C(=O)N[C@H]1CF → CC=C=O.N=CCF: 159 ± 2, 247 ± 9
- CC(C)(C)C1CC(=O)N1 → C=C=O.CC(C)(C)C=N: 145 ± 3, 233 ± 3
- C=C[C@H]1NC(=O)[C@H]1C#N → C=CC=N.N#CC=C=O: 130 ± 3, 211 ± 9
- CP(C)C1CNC1=O → C=N.CP(C)C=C=O: 144 ± 2, 276 ± 3
- O=C1N[C@H](c2ccc(F)cc2)[C@H]1B(O)O → N=Cc1ccc(F)cc1.O=C=CB(O)O: 107 ± 4, 226 ± 9
- CC1(C)CSC1(O)F → C=S.CC(C)=C(O)F: 150 ± 2, 237 ± 3
- CC(C)(C)[C@H]1NC(=O)[C@H]1CC#N → CC(C)(C)/C=C\CC#N.N=C=O: 54 ± 4, 222 ± 4